Isomers, calculated energies in kJ/mol (gas phase, electronic energies; best shapes found; machine-learned potential, ±3 kJ/mol)

CO[Si]1(N)CC(=O)NO1  0
CO[Si]1(N)CC(=O)ON1  57
CO[Si]1(N)C=C(O)ON1  108
CO[Si](N)(C=C=O)NO  122
CO[Si](=N)NOC(C)=O  220